Calculated reactions, lowest barriers found (gas phase, electronic energies; reactants and products apart; closed-shell steps only)

Br.CC(=O)C=O

| product | barrier (kcal/mol) | reaction energy (kcal/mol) | kind |
|---|---|---|---|
| CC(O)(Br)C=O | 16 ± 1 | -15 ± 1 | addition |
| C[C@@]1(O)O[C@@H]1Br | 17 ± 1 | +3 ± 1 |  |
| C[C@@]1(Br)O[C@@H]1O | 19 ± 1 | +4 ± 1 |  |
| CC(=O)C(O)Br | 24 ± 1 | -17 ± 1 | addition |
| CC=O.O=CBr | 49 ± 1 | +1 ± 1 |  |
| C.O=CC(=O)Br | 53 ± 1 | +2 ± 1 |  |
| CC(O)Br.[C-]#[O+] | 61 ± 1 | -12 ± 1 |  |

* * *

CN=[N+]=[N-].NC(=O)c1ccco1

| product | barrier (kcal/mol) | reaction energy (kcal/mol) | kind |
|---|---|---|---|
| CN1N=N[C@@H]2C=CO[C@@]21C(N)=O | 26 ± 1 | -13 ± 1 | [3+2] cycloaddition |
| C[C@@H]1C=C[C@@](N=[N+]=[N-])(C(N)=O)O1 | 77 ± 2 | -10 ± 1 |  |

* * *

C#C/N=C1/COC=N1

| product | barrier (kcal/mol) | reaction energy (kcal/mol) | kind |
|---|---|---|---|
| C#CN1C/C1=N\C=O | 56 ± 1 | +39 ± 1 | [1,5] shift of a group |
| C=C=Nc1cocn1 | 68 ± 1 | -17 ± 1 | [1,5] hydrogen shift |
| C#CNc1cocn1 | 73 ± 1 | -3 ± 1 | [1,3] hydrogen shift |
| [C]1N=C2CO[C@@H]3[C@H]1N23 | 81 ± 1 | +76 ± 2 |  |
| C#C[N-]c1coc[nH+]1 | 85 ± 1 | +24 ± 1 | hydrogen shift |

* * *

CN1BN1

| product | barrier (kcal/mol) | reaction energy (kcal/mol) | kind |
|---|---|---|---|
| CN=BN | 30 ± 2 | -57 ± 1 |  |
| BNN=C | 30 ± 1 | -17 ± 1 |  |
| C[NH+]1[BH-]=N1 | 32 ± 1 | 0 ± 1 | [1,2] hydrogen shift |
| C=NBN | 41 ± 2 | -61 ± 1 |  |
| C[N+]1=N[BH2-]1 | 51 ± 1 | +6 ± 1 | [1,2] hydrogen shift |

* * *

C=C(C)C=O.CNC

| product | barrier (kcal/mol) | reaction energy (kcal/mol) | kind |
|---|---|---|---|
| C=C(C)C(O)N(C)C | 26 ± 1 | -11 ± 1 | addition |
| CC(C=O)CN(C)C | 37 ± 1 | -16 ± 1 | addition |

* * *

C#CN(O)C=S.CP1CCC1=S

| product | barrier (kcal/mol) | reaction energy (kcal/mol) | kind |
|---|---|---|---|
| CP1CC=C1S/C=C/N(O)C=S | 22 ± 1 | -47 ± 1 | addition |